Computed reactions, easiest found (electronic energies, gas phase; reactants and products apart; closed-shell steps only)

Start: ClC1=CCC1.OC/C=C/CO
  OCC[C@H](CO)[C@H]1CC=C1Cl   barrier 33.3 ± 0.8 kcal/mol, reaction energy -25.1 ± 0.8 kcal/mol
  O/C=C\C(CO)C1(Cl)CCC1   barrier 35.2 ± 0.8 kcal/mol, reaction energy -34.6 ± 0.8 kcal/mol
  O/C=C\[C@H](CO)[C@H]1CC[C@@H]1Cl   barrier 36.1 ± 2.1 kcal/mol, reaction energy -32.9 ± 0.8 kcal/mol


Start: CC(O)C#C[SiH2]S
  C#CC(C)O.[SiH2]=S   barrier 54.4 ± 0.5 kcal/mol, reaction energy 36.7 ± 0.5 kcal/mol
  CC(O)/C=C1\[SiH2]S1   barrier 55.0 ± 0.5 kcal/mol, reaction energy 3.4 ± 0.5 kcal/mol
  C=CC#C[SiH2]S.O   barrier 70.5 ± 0.5 kcal/mol, reaction energy 10.9 ± 0.5 kcal/mol
  CC(O)C1=C[SiH2]S1   barrier 77.0 ± 2.1 kcal/mol, reaction energy -10.7 ± 0.5 kcal/mol
  CC1O/C1=C/[SiH2]S   barrier 77.1 ± 0.5 kcal/mol, reaction energy 6.0 ± 0.5 kcal/mol
  C#C[SiH2]S.CC=O   barrier 78.1 ± 0.5 kcal/mol, reaction energy 16.0 ± 0.5 kcal/mol
  CC1OC=C1[SiH2]S   barrier 106.4 ± 0.5 kcal/mol, reaction energy 1.7 ± 0.5 kcal/mol


Start: S=NO[C@@H]1[C@H]2NN[C@H]21
  ON=S.c1cn[nH]c1   barrier 13.3 ± 0.6 kcal/mol, reaction energy -70.5 ± 0.6 kcal/mol
  N=CC(C=N)ON=S   barrier 32.2 ± 2.1 kcal/mol, reaction energy -59.5 ± 0.6 kcal/mol


Start: O=C(CBr)OC1CNCO1
  C=NCC=O.O=C(O)CBr   barrier 34.0 ± 0.7 kcal/mol, reaction energy 21.8 ± 0.7 kcal/mol
  C1=COCN1.O=C(O)CBr   barrier 45.1 ± 0.7 kcal/mol, reaction energy 22.6 ± 0.7 kcal/mol
  O=CCNCOC(=O)CBr   barrier 57.8 ± 0.7 kcal/mol, reaction energy 6.7 ± 0.7 kcal/mol
  O/C(=C/Br)OC1CNCO1   barrier 70.8 ± 0.7 kcal/mol, reaction energy 23.9 ± 0.7 kcal/mol
  O=C=CBr.OC1CNCO1   barrier 83.7 ± 0.7 kcal/mol, reaction energy 41.8 ± 0.7 kcal/mol
  O=C(CBr)O/C=C\NCO   barrier 91.4 ± 0.7 kcal/mol, reaction energy 13.4 ± 0.7 kcal/mol
  O=C(Br)COC1CNCO1   barrier 91.4 ± 0.7 kcal/mol, reaction energy 10.4 ± 0.7 kcal/mol


Start: CC(=N)C1=C([SiH3])C1
  CC1=C2CC2[SiH2]N1   barrier 46.1 ± 0.5 kcal/mol, reaction energy -23.5 ± 0.5 kcal/mol
  C/C(N)=C1C=C/1[SiH3]   barrier 65.9 ± 0.5 kcal/mol, reaction energy 15.0 ± 0.5 kcal/mol
  CC(=N)C(C)=C=[SiH2]   barrier 74.0 ± 0.5 kcal/mol, reaction energy -2.1 ± 0.5 kcal/mol
  CC1=N[C@]12C[C@@H]2[SiH3]   barrier 82.1 ± 2.1 kcal/mol, reaction energy 11.9 ± 0.5 kcal/mol


Start: CC/C(Br)=C(\O)C#CC=N
  C.C=C(Br)C(=O)C#CC=N   barrier 69.1 ± 0.7 kcal/mol, reaction energy 16.8 ± 0.7 kcal/mol
  CC/C(Br)=C1\O\C1=C\C=N   barrier 73.3 ± 0.7 kcal/mol, reaction energy 15.1 ± 0.7 kcal/mol
  Br.CCc1ncc#cc1O   barrier 93.7 ± 2.1 kcal/mol, reaction energy 18.2 ± 0.7 kcal/mol
  CC/C(Br)=C(O)/C=C1C=N\1   barrier 95.8 ± 0.7 kcal/mol, reaction energy 17.4 ± 0.7 kcal/mol


Start: C/C=C(\F)C=O.CB(CO)NO
  CB(CO)N(O)C(C)/C(F)=C\O   barrier 27.4 ± 0.9 kcal/mol, reaction energy -10.3 ± 0.8 kcal/mol
  C/C=C(\F)C(O)OCB(C)NO   barrier 31.9 ± 0.8 kcal/mol, reaction energy -13.4 ± 0.8 kcal/mol


Start: CC1=CN=C(C(=O)CO)CC1
  CC1C=NC(C(=O)CO)=CC1   barrier 45.1 ± 0.8 kcal/mol, reaction energy 2.9 ± 0.8 kcal/mol
  CC1=CCC(C(=O)CO)N=C1   barrier 45.6 ± 0.8 kcal/mol, reaction energy 4.3 ± 0.8 kcal/mol
  C=O.CC1=CN=C(C=O)CC1   barrier 108.6 ± 0.8 kcal/mol, reaction energy 25.8 ± 0.8 kcal/mol
  C[C@]12C=N[C@](C=O)(CC1)[C@@H]2O   barrier 132.8 ± 0.8 kcal/mol, reaction energy -0.5 ± 0.8 kcal/mol


Start: CN/C(C)=C\OC(C)(C)O
  CC(C)=O.CNC(C)C=O   barrier 38.2 ± 0.7 kcal/mol, reaction energy 6.2 ± 0.7 kcal/mol
  CC(C)=O.CN/C(C)=C\O   barrier 43.6 ± 0.7 kcal/mol, reaction energy 11.3 ± 0.7 kcal/mol


Start: C/C=C1/CCC1(F)OCBr
  CCC1=C(F)CC1.O=CBr   barrier 48.5 ± 0.7 kcal/mol, reaction energy 10.8 ± 0.7 kcal/mol
  C/C=C1/CC=C1OCBr.F   barrier 53.1 ± 0.7 kcal/mol, reaction energy 21.3 ± 0.7 kcal/mol
  C=CC1=C(OCBr)CC1.F   barrier 55.7 ± 0.8 kcal/mol, reaction energy 16.2 ± 0.7 kcal/mol
  CC(F)C1=C(OCBr)CC1   barrier 57.0 ± 0.7 kcal/mol, reaction energy 5.0 ± 0.7 kcal/mol


Start: C[C@H]1O[C@@H](N)C[C@@H]1O
  C[C@@H](O)[C@@H](O)CC=N   barrier 54.0 ± 0.6 kcal/mol, reaction energy 6.2 ± 0.6 kcal/mol
  C[C@H]1OC=C[C@@H]1O.N   barrier 68.4 ± 0.6 kcal/mol, reaction energy 17.2 ± 0.6 kcal/mol
  C=C[C@@H](O)C[C@H](N)O   barrier 68.8 ± 0.6 kcal/mol, reaction energy 11.9 ± 0.6 kcal/mol
  CC1=CCC(N)O1.O   barrier 74.1 ± 0.6 kcal/mol, reaction energy 7.0 ± 0.6 kcal/mol
  CCOC(N)CC=O   barrier 90.4 ± 0.6 kcal/mol, reaction energy 11.4 ± 0.6 kcal/mol
  C[C@H](N)O[C@H](C)C=O   barrier 90.5 ± 0.6 kcal/mol, reaction energy 9.7 ± 0.6 kcal/mol


Start: CC1C=C(P)C(=O)SC1
  C[C@H]1CS[C@@]2(O)C(=P)[C@@H]12   barrier 51.3 ± 0.7 kcal/mol, reaction energy 37.1 ± 0.6 kcal/mol
  C/C(=C/C(P)=C=O)CS   barrier 57.9 ± 0.6 kcal/mol, reaction energy 25.8 ± 0.6 kcal/mol
  C/C=C/C(P)=C=O.C=S   barrier 58.5 ± 0.7 kcal/mol, reaction energy 52.1 ± 0.6 kcal/mol
  CC(C=S)CC(P)=C=O   barrier 63.5 ± 0.6 kcal/mol, reaction energy 28.4 ± 0.6 kcal/mol
  CC(C=S)/C=C(/P)C=O   barrier 70.9 ± 0.7 kcal/mol, reaction energy 33.3 ± 0.6 kcal/mol
  O=C1SC[C@@H]2C[C@@]1(P)C2   barrier 75.3 ± 2.1 kcal/mol, reaction energy 7.4 ± 0.6 kcal/mol
  C=C(C)/C=C(/P)C(O)=S   barrier 83.9 ± 0.6 kcal/mol, reaction energy 21.4 ± 0.6 kcal/mol